Easiest reactions found, calculated (gas phase, electronic energies; reactants and products apart; closed-shell steps only; machine-learned potential)

From C[C@@H]1[C@H]2CN[C@@H]1OC2
- C[C@H]1C=NC[C@H]1CO: energy change 1.3 ± 0.6 kcal/mol; barrier 53.1 ± 0.6 kcal/mol
- C=N[C@@H]1OCC[C@H]1C: energy change 7.5 ± 0.6 kcal/mol; barrier 113.7 ± 0.6 kcal/mol

From CCCC1=NC[C@@H]2C[C@H]12
- CCCC1=CCCC=N1: energy change -7.1 ± 0.6 kcal/mol; barrier 57.2 ± 0.7 kcal/mol
- C=C1CN=C(CCC)C1: energy change -5.6 ± 0.6 kcal/mol; barrier 63.4 ± 2.1 kcal/mol
- CCCC1=CCC=CN1: energy change -8.0 ± 0.6 kcal/mol; barrier 64.2 ± 0.6 kcal/mol
- CCCC1=CC(C)C=N1: energy change -7.9 ± 0.6 kcal/mol; barrier 70.1 ± 0.6 kcal/mol
- CCCC1=NC=CC1C: energy change -8.9 ± 0.6 kcal/mol; barrier 82.6 ± 0.6 kcal/mol
- CCC=C=NCC1CC1: energy change 30.6 ± 0.6 kcal/mol; barrier 102.1 ± 0.6 kcal/mol

From CN(N)CCC#CC=N
- C=NCCC#CC=N.N: energy change -8.3 ± 0.6 kcal/mol; barrier 75.6 ± 0.6 kcal/mol

From CC/N=C/C(O)CO
- C=O.CCN/C=C\O: energy change 26.9 ± 0.6 kcal/mol; barrier 36.2 ± 0.6 kcal/mol
- CCN[C@@H]1O[C@H]1CO: energy change 17.1 ± 0.6 kcal/mol; barrier 45.2 ± 0.6 kcal/mol
- CCN[C@@H]1OC[C@@H]1O: energy change 14.2 ± 0.6 kcal/mol; barrier 56.1 ± 0.6 kcal/mol
- C=C(O)/C=N/CC.O: energy change 6.1 ± 0.6 kcal/mol; barrier 70.5 ± 0.6 kcal/mol
- C=O.CC/N=C/CO: energy change 23.6 ± 0.6 kcal/mol; barrier 96.4 ± 0.6 kcal/mol
- C=NCC.O=CCO: energy change 22.0 ± 0.6 kcal/mol; barrier 100.5 ± 0.6 kcal/mol
- CC/N=C/C=O.CO: energy change 21.6 ± 0.6 kcal/mol; barrier 104.6 ± 0.6 kcal/mol

From CNCF.N#COCN
- CN(CF)C(=N)OCN: energy change -25.2 ± 0.6 kcal/mol; barrier 42.4 ± 0.6 kcal/mol

From C=C(C)C(CF)=C(C)C
- C=C(C)C(=C)C(C)(C)F: energy change -3.9 ± 0.6 kcal/mol; barrier 59.2 ± 0.6 kcal/mol
- C.C=C=C(CF)C(=C)C: energy change 30.3 ± 0.6 kcal/mol; barrier 90.7 ± 0.6 kcal/mol